Addition: 10 computed examples (gas phase, electronic energies; relative to separate molecules; closed-shell steps only)

barrier, reaction energy in kcal/mol
- CNN1BC1C.N#CC(=O)Cl → CNN1[BH-](/[O+]=C(/Cl)C#N)C1C: 9 ± 2, -4 ± 2
- N/C(F)=C/F.NC1C=C1Br → N=C(F)[C@H](F)[C@@]1(Br)C[C@@H]1N: 16 ± 1, -62 ± 1
- CCC=C=N.N1=NON1 → CCCC(=N)N1N=NO1: 16 ± 1, -36 ± 1
- CC(=S)C(O)Cl.CC1=C(O)C1Br → C=C(S[C@]1(C)[C@@H](Br)[C@H]1O)[C@H](O)Cl: 22 ± 1, -29 ± 1
- C#CC1=C(N=C)OO1.CCPN → C#CC1=C([N-]C[PH](=[NH2+])CC)OO1: 29 ± 1, 0 ± 1
- C/N=C(\F)CS.O=C1[C@@H]2S[C@H]12 → CN[C@](F)(CS)OC1=C2S[C@@H]12: 32 ± 1, 19 ± 1
- C=CC(F)(F)F.CNC(=O)P → CNC(=P)OCCC(F)(F)F: 35 ± 1, -1 ± 1
- C=CC(S)CO.FCNN=S → OCC(S)CCS/N=N\CF: 42 ± 1, -22 ± 1
- C=C(C=O)CP.N=C=CC(=O)Cl → N=CC(C/C(C=O)=C/P)C(=O)Cl: 43 ± 1, -21 ± 1
- C#CSC1=NN(O)N1.N[C@]12C[C@H]1P2 → C#CSC1(N[C@]23C[C@H]2P3)NN(O)N1: 44 ± 1, -16 ± 1